Isomers, calculated energies in kcal/mol (gas phase, no zero-point energy; best shapes found; machine-learned potential, ±0.7 kcal/mol)

| isomer | energy |
|---|---|
| C=C(C)CC(=O)/C=C/CCl | 0.0 |
| C=C(C)/C=C(O)/C=C/CCl | 5.8 |
| CC1=CC(/C=C/CCl)OC1 | 6.3 |
| C=C1COC(/C=C/CCl)C1 | 9.3 |

| isomer | energy |
|---|---|
| C[C@]1(S)CC[Si@@H](O)[C@]1(P)SN | 0.0 |
| CC(S)(CC[SiH2]O)C(=P)SN | 24.9 |
| C[C@](S)(CC[SiH]=O)[C@@H](P)SN | 40.2 |

| isomer | energy |
|---|---|
| CC#CC(C)(O)C#N | 0.0 |
| C/C=C1/OC1(C)C#N | 5.0 |
| C=C=C1C(=N)C1(C)O | 43.2 |

| isomer | energy |
|---|---|
| C/N=C1\CNCC1(C)OC | 0.0 |
| C=N[C@H]1CNC[C@@]1(C)OC | 3.9 |
| C=NC(=C)C(C)(CN)OC | 10.4 |